Lowest calculated barriers found (gas phase, no zero-point energy; products in contact; machine-learned potential)

Start: [OH2+]/N=C(/CC1CCC1)C(F)F
  FC(F)C#[N+]C1CCCC1.O   activation energy 31 ± 3 kJ/mol; energy change -264 ± 3 kJ/mol  (loss of water)
  FC(F)[N+]#CCC1CCC1.O   activation energy 72 ± 3 kJ/mol; energy change -207 ± 3 kJ/mol  (loss of water)
  F.[OH+]=N/C(=C/F)CC1CCC1   activation energy 90 ± 3 kJ/mol; energy change +54 ± 3 kJ/mol  (loss of hydrogen fluoride)
  O/[NH+]=C(/CC1CCC1)C(F)F   activation energy 159 ± 3 kJ/mol; energy change -94 ± 3 kJ/mol  ([1,2] hydrogen shift)

* * *

Start: N#Cc1ccc(C/C(=N/[OH2+])C(F)F)cc1
  F.N#Cc1ccc(C/C(=C\F)N=[OH+])cc1   activation energy 81 ± 4 kJ/mol; energy change +49 ± 4 kJ/mol  (loss of hydrogen fluoride)
  F.N#Cc1ccc(C/C(=C/F)N=[OH+])cc1   activation energy 92 ± 4 kJ/mol; energy change +58 ± 4 kJ/mol  (loss of hydrogen fluoride)
  N#Cc1ccc(C/C(=[NH+]/O)C(F)F)cc1   activation energy 154 ± 5 kJ/mol; energy change -99 ± 4 kJ/mol  ([1,2] hydrogen shift)
  N#CC1=CC2C(=CC1)C/C(=N/[OH2+])C2(F)F   activation energy 360 ± 4 kJ/mol; energy change +53 ± 4 kJ/mol

* * *

Start: [OH2+]/N=C\CC(F)F
  O.[NH+]#CCC(F)F   activation energy 69 ± 2 kJ/mol; energy change -181 ± 2 kJ/mol  (loss of water)
  O/[NH+]=C\CC(F)F   activation energy 149 ± 2 kJ/mol; energy change -92 ± 2 kJ/mol  ([1,2] hydrogen shift)

* * *

Start: C/C(=N/[OH2+])c1ccc(N)cc1
  C/C(=N/O)C1C=CC(=[NH2+])C=C1   activation energy 29 ± 3 kJ/mol; energy change -55 ± 3 kJ/mol  ([1,4] hydrogen shift)
  CC(NO)=C1C=CC(=[NH2+])C=C1   activation energy 127 ± 3 kJ/mol; energy change -129 ± 3 kJ/mol  ([1,2] hydrogen shift)